Isomers, calculated energies in kcal/mol (electronic energies, gas phase; best shapes found; ±0.3 kcal/mol)

| isomer | energy |
|---|---|
| CCCC(C)OC=O | 0.0 |
| CCCCCOC=O | 4.2 |
| CCCC1COCO1 | 20.9 |
| CCCC(=O)COC | 21.8 |
| C=C(CCC)OCO | 24.5 |
| CCC/C=C/OCO | 28.7 |
| CC/C=C\COCO | 31.6 |

| isomer | energy |
|---|---|
| CC[C@@H](Br)[C@](C)(O)F | 0.0 |
| CC[C@](O)(Br)[C@@H](C)F | 6.2 |
| CC[C@H](O)[C@](C)(F)Br | 8.3 |
| CC[C@H](O)[C@H](F)CBr | 14.9 |